Calculated reaction energies (gas phase, no zero-point energy; products apart; machine-learned potential, ±0.3 kcal/mol)

CC=C=C1C=CC1
→ C=CC=C=C=CC: ΔE -4.5 kcal/mol
→ CC#CC1=CCC1: ΔE -5.4 kcal/mol
→ CC=C=C1[C@H]2C[C@@H]12: ΔE +24.8 kcal/mol
→ C/C=C/C1=CC=C1: ΔE +16.3 kcal/mol
→ C/C=C\C1=CC=C1: ΔE +18.4 kcal/mol
→ C/C=C1/[C@H]2C=C[C@@H]12: ΔE +16.8 kcal/mol
→ C1=CCC2CC=1C2: ΔE +21.7 kcal/mol

N#CC(=C=O)CCP
→ N#CC1(C=O)CCP1: ΔE -5.2 kcal/mol
→ C=CP.N=C=C=C=O: ΔE +41.9 kcal/mol
→ N#C[C@@H]1C[C@H](P)C1=O: ΔE -1.1 kcal/mol
→ N=C1C(=C=O)CC1P: ΔE +17.8 kcal/mol